Computed reactant, transition state and product (gas phase, no zero-point energy; machine-learned potential, ±0.8 kcal/mol)

CC#CC[N+]#N → C=C=[C+]C.N#N (dissociation)

Start (Å)
C 1.471 0.995 -0.318
N 2.532 -0.120 -0.588
N 3.231 -0.945 -0.765
C 0.221 0.364 -0.039
C -0.857 -0.120 0.202
C -2.159 -0.694 0.489
H 1.928 1.533 0.511
H 1.519 1.567 -1.243
H -2.331 -0.730 1.562
H -2.937 -0.094 0.022
H -2.213 -1.704 0.086

Saddle point (Å), 0 kcal/mol above the start
C 1.417 1.046 -0.306
N 2.599 -0.156 -0.604
N 3.284 -0.994 -0.778
C 0.206 0.390 -0.035
C -0.871 -0.109 0.208
C -2.165 -0.694 0.494
H 1.919 1.539 0.522
H 1.506 1.573 -1.251
H -2.338 -0.738 1.566
H -2.947 -0.102 0.023
H -2.204 -1.702 0.082

Product (Å), -10 kcal/mol from the start
C 1.171 1.257 -0.248
N 3.204 -0.697 -0.764
N 3.956 -1.472 -0.957
C 0.011 0.644 0.023
C -1.061 0.087 0.278
C -2.305 -0.564 0.551
H 1.869 1.494 0.547
H 1.423 1.539 -1.263
H -2.497 -0.651 1.616
H -3.109 -0.030 0.039
H -2.257 -1.559 0.094

Changing bonds at start, saddle and product (Å; atoms numbered as listed): C1–N2 1.56, 1.71, 2.87


C[C@@H]1C[C@](C)(CC=N)CC1=S → C[C@@H]1C[C@]2(C)C=CN[C@@]1(S)C2

Start (Å)
C -0.666 1.583 2.453
C 0.117 1.479 1.159
C -0.631 0.769 0.008
C 0.394 -0.132 -0.740
C 0.372 0.069 -2.249
C 0.192 -1.606 -0.372
C -1.104 -2.260 -0.741
N -2.070 -1.653 -1.307
C 1.754 0.299 -0.150
C 1.433 0.742 1.246
S 2.294 0.427 2.578
H -0.912 0.587 2.825
H -0.092 2.094 3.221
H -1.596 2.126 2.288
H 0.388 2.488 0.828
H -1.083 1.488 -0.674
H -1.445 0.170 0.409
H 1.137 -0.544 -2.730
H 0.580 1.113 -2.489
H -0.597 -0.196 -2.664
H 0.318 -1.735 0.711
H 0.994 -2.204 -0.821
H -1.161 -3.320 -0.478
H -2.847 -2.292 -1.458
H 2.125 1.172 -0.697
H 2.522 -0.472 -0.183

Saddle point (Å), 62 kcal/mol above the start
C -0.705 1.857 2.019
C 0.110 1.632 0.762
C -0.666 0.862 -0.352
C 0.298 -0.208 -0.943
C 0.314 -0.188 -2.477
C 0.107 -1.612 -0.509
C -0.945 -2.244 0.224
N -1.990 -1.655 0.718
C 1.723 0.329 -0.438
C 1.355 0.783 0.906
S 1.476 -0.411 2.131
H -1.068 0.909 2.412
H -0.116 2.352 2.792
H -1.568 2.484 1.797
H 0.425 2.601 0.363
H -0.977 1.546 -1.142
H -1.552 0.391 0.063
H 1.055 -0.882 -2.874
H 0.556 0.816 -2.829
H -0.662 -0.468 -2.872
H 1.352 -1.466 1.253
H 0.805 -2.310 -0.962
H -0.812 -3.324 0.327
H -2.581 -2.344 1.175
H 1.972 1.162 -1.097
H 2.509 -0.421 -0.479

Product (Å), -10 kcal/mol from the start
C -1.644 0.984 1.708
C -0.419 1.135 0.823
C -0.713 1.027 -0.699
C 0.186 -0.117 -1.211
C 0.531 -0.001 -2.685
C -0.455 -1.451 -0.905
C -0.400 -1.954 0.335
N 0.110 -1.226 1.406
C 1.395 0.024 -0.277
C 0.692 0.076 1.079
S 1.731 0.626 2.455
H -2.147 0.040 1.506
H -1.375 1.005 2.764
H -2.344 1.796 1.517
H 0.037 2.109 1.017
H -0.454 1.959 -1.206
H -1.766 0.821 -0.892
H 1.187 -0.815 -2.995
H 1.031 0.945 -2.894
H -0.373 -0.049 -3.293
H 2.737 -0.229 2.231
H -0.956 -2.000 -1.690
H -0.800 -2.927 0.588
H 0.609 -1.749 2.105
H 1.913 0.968 -0.459
H 2.102 -0.803 -0.355

Changing bonds at start, saddle and product (Å; atoms numbered as listed): C6–H21 1.10, 2.16, 4.64; N8–C10 4.95, 4.14, 1.46; S11–H21 3.47, 1.38, 1.34


C[C@@H]1CO[C@](C)(OCBr)N1C → C=CCOC(C)(NC)OCBr

Start (Å)
C 0.647 0.583 -2.410
C -0.097 -0.204 -1.354
C -1.510 0.289 -1.107
O -1.791 -0.087 0.239
C -0.587 -0.390 0.910
C -0.622 -1.829 1.375
O -0.491 0.368 2.105
C -0.451 1.734 1.946
Br 1.381 2.463 2.069
N 0.451 -0.022 -0.021
C 1.755 -0.598 0.223
H 0.701 1.632 -2.124
H 0.136 0.502 -3.371
H 1.660 0.208 -2.543
H -0.119 -1.270 -1.633
H -1.557 1.377 -1.211
H -2.252 -0.169 -1.757
H -1.527 -1.983 1.957
H 0.242 -2.059 1.994
H -0.640 -2.492 0.512
H -0.823 2.063 0.983
H -0.970 2.199 2.773
H 2.021 -0.448 1.267
H 2.496 -0.081 -0.382
H 1.796 -1.670 -0.009

Saddle point (Å), 76 kcal/mol above the start
C 0.395 0.721 -2.336
C -0.327 -0.284 -1.487
C -1.617 0.251 -0.896
O -1.640 -0.140 0.483
C -0.351 -0.311 0.987
C -0.289 -1.601 1.766
O 0.032 0.698 1.877
C -0.254 2.008 1.453
Br 0.546 3.205 2.729
N 0.533 -0.263 -0.220
C 1.706 -1.139 -0.249
H 0.876 0.742 -0.649
H -0.283 1.395 -2.858
H 1.089 0.272 -3.048
H -0.424 -1.326 -1.807
H -1.630 1.341 -0.974
H -2.503 -0.164 -1.367
H -1.064 -1.557 2.525
H 0.676 -1.720 2.251
H -0.485 -2.443 1.108
H 0.187 2.242 0.483
H -1.322 2.201 1.460
H 2.309 -0.965 0.638
H 2.276 -0.864 -1.134
H 1.409 -2.182 -0.304

Product (Å), 21 kcal/mol from the start
C -0.743 -0.743 -3.532
C -1.263 -0.921 -2.320
C -0.957 -0.036 -1.160
O -0.527 -0.875 -0.090
C -0.048 -0.214 1.038
C 0.178 -1.280 2.088
O -1.086 0.631 1.569
C -0.993 1.990 1.466
Br 0.038 2.795 2.974
N 1.100 0.586 0.690
C 2.163 -0.148 0.011
H 1.456 1.035 1.523
H -0.048 0.061 -3.730
H -1.000 -1.392 -4.357
H -1.951 -1.736 -2.129
H -0.182 0.687 -1.422
H -1.851 0.510 -0.845
H -0.767 -1.770 2.308
H 0.560 -0.817 2.996
H 0.884 -2.022 1.726
H -0.470 2.339 0.583
H -1.983 2.409 1.582
H 2.510 -1.029 0.556
H 3.004 0.527 -0.125
H 1.820 -0.471 -0.969

Bond lengths, start to saddle to product (Å; atoms in order): C1–H12 1.09, 1.75, 5.79; C2–N10 1.45, 1.53, 4.11; N10–H12 2.69, 1.14, 1.01